Lowest calculated barriers found (gas phase, no zero-point energy; reactants and products apart; closed-shell steps only)

reaction, reaction energy, barrier (kcal/mol)
CC(=O)OCS.Nc1ccccc1 -> CC(=O)OCSC1(N)C=CC=CC1 | 15.2 ± 0.9 | 41.2 ± 0.9
CC(=O)OCS.Nc1ccccc1 -> CC(O)(Nc1ccccc1)OCS | 5.8 ± 0.9 | 41.5 ± 0.9
CC(=O)OCS.Nc1ccccc1 -> CC(=O)OCSC1C=CC(N)=CC1 | 13.2 ± 0.9 | 60.0 ± 0.9
C=CCOC(C)=O.Nc1ccccc1 -> C=CCO.CC(=O)Nc1ccccc1 | 2.2 ± 1.0 | 46.3 ± 1.0
COC(=O)Cc1ccccc1.FB(F)F -> CF.O=C(Cc1ccccc1)OB(F)F | 14.9 ± 1.1 | 55.1 ± 1.1
CC(=O)OCC=O.FB(F)F -> CC(=O)F.O=CCOB(F)F | 10.0 ± 0.8 | 26.5 ± 0.8
CC(=O)OCC=O.FB(F)F -> CC(=O)OC(C=O)B(F)F.F | 33.7 ± 0.8 | 81.4 ± 0.8
COC(=O)CC#N.FB(F)F -> C[N+]#CCC(=O)O[B-](F)(F)F | 8.3 ± 0.8 | 67.2 ± 0.9
CSCOC(C)=O.FB(F)F -> CC(=O)F.CSCOB(F)F | 9.7 ± 0.8 | 24.9 ± 0.8
C1=CCC=C1.COC(=O)CC=O -> COC(=O)CC(O)C1C=CC=C1 | -18.5 ± 0.5 | 26.4 ± 0.5
C1=CCC=C1.COC(=O)CC=O -> CO[C@]1(CC=O)O[C@H]2C=C[C@@H]1C2 | 6.3 ± 0.5 | 35.8 ± 0.5
C1=CCC=C1.COC(=O)CC=O -> CO[C@]1(CC=O)O[C@@H]2C=C[C@H]1C2 | 8.2 ± 0.5 | 36.2 ± 0.5
C1=CCC=C1.COC(=O)CC=O -> COC(=O)CC(=O)C1C=CCC1 | -25.5 ± 0.5 | 36.5 ± 0.6
C1=CCC=C1.COC(=O)CC=O -> COC(O)(CC=O)C1C=CC=C1 | -1.9 ± 0.5 | 37.2 ± 0.5
C1=CCC=C1.COC(=O)CC=O -> COC(=O)[C@H](C=O)[C@@H]1C=CCC1 | -19.9 ± 0.5 | 43.6 ± 0.5
C1=CCC=C1.COC(=O)CC=O -> O=CCC(=O)OCC1C=CCC1 | -20.8 ± 0.5 | 56.2 ± 2.1
C1=CCC=C1.COC(=O)CB(O)O -> COC(=O)C(B(O)O)C1CC=CC1 | -20.1 ± 0.9 | 69.3 ± 0.9
C1=CCC=C1.COC(=O)CB(O)O -> C[C@H]1C=C[C@@H](OC(=O)CB(O)O)C1 | -23.1 ± 0.9 | 75.1 ± 1.0
C1=CCC=C1.COC(=O)CC(N)=O -> COC(=O)C[C@]1(N)O[C@@H]2C=C[C@H]1C2 | 8.7 ± 0.9 | 36.0 ± 0.9
C1=CCC=C1.COC(=O)CC(N)=O -> COC(=O)[C@H](C(N)=O)[C@H]1C=CCC1 | -19.8 ± 0.9 | 49.3 ± 0.9
C1=CCC=C1.COC(=O)CC(N)=O -> COC(=O)[C@H]1C=CC[C@H]1CC(N)=O | -18.9 ± 0.9 | 87.7 ± 0.9
C1=CCC=C1.CC(=O)OC[SiH3] -> CC(=O)OC[SiH2]C1C=CCC1 | -26.1 ± 0.8 | 28.8 ± 0.8
C1=CCC=C1.CC(=O)OC[SiH3] -> C[C@]1(OC[SiH3])O[C@H]2C=C[C@@H]1C2 | 8.8 ± 0.8 | 36.2 ± 0.8
C1=CCC=C1.CC(=O)OC[SiH3] -> CC(O)(OC[SiH3])C1C=CC=C1 | 3.8 ± 0.8 | 37.2 ± 0.8
C1=CCC=C1.CC(=O)OC[SiH3] -> CC(=O)O[C@H]([SiH3])[C@H]1C=CCC1 | -20.4 ± 0.8 | 50.3 ± 2.2
C1=CCC=C1.CC(=O)OC[SiH3] -> CC(=O)O[C@H]([SiH3])[C@@H]1C=CCC1 | -20.1 ± 0.8 | 50.4 ± 2.2
C1=CCC=C1.CC(=O)OC[SiH3] -> O=C(CC1C=CCC1)OC[SiH3] | -18.2 ± 0.8 | 53.7 ± 0.8
C1=CCC=C1.CC(=O)OCCCl -> CC(O)(OCCCl)C1C=CC=C1 | 1.2 ± 0.8 | 37.3 ± 0.8
C1=CCC=C1.CC(=O)OCCCl -> CC(=O)O[C@H](CCl)[C@H]1C=CCC1 | -21.8 ± 0.8 | 53.1 ± 0.8
C1=CCC=C1.CC(=O)OCCCl -> O=C(CC1C=CCC1)OCCCl | -18.3 ± 0.8 | 53.3 ± 0.8
C1=CCC=C1.CC(=O)OCCCl -> CC(=O)OC[C@H](Cl)[C@H]1C=CCC1 | -21.0 ± 0.8 | 53.6 ± 0.8
C1=CCC=C1.CC(=O)OCCCl -> CC(=O)[C@H]1C=CC[C@H]1OCCCl | 0.0 ± 0.8 | 59.4 ± 0.8
C1=CCC=C1.CC(=O)OCC(=O)O -> C[C@]1(OCC(=O)O)O[C@@H]2C=C[C@H]1C2 | 6.8 ± 0.5 | 37.3 ± 0.5
C1=CCC=C1.CC(=O)OCC(=O)O -> CC(=O)O/C=C(\O)OC1C=CCC1 | 16.1 ± 0.5 | 44.2 ± 0.5
C1=CCC=C1.CC(=O)OCC(=O)O -> CC(=O)O[C@H]1C=C[C@@H](CC(=O)O)C1 | -24.9 ± 0.5 | 80.9 ± 0.5